Lowest calculated barriers found (gas phase, electronic energies; reactants and products apart; closed-shell steps only; ±3 kJ/mol)

reaction, barrier, reaction energy (kJ/mol)
C#CCNNC.NC(=O)Br -> C=C(CNNC)OC(=N)Br | 172 | -34
C#CCNNC.NC(=O)Br -> C=C(CNNC)NC(=O)Br | 262 | -159
C#CCNNC.NC(=O)Br -> CNNC/C=C/NC(=O)Br | 282 | -142
C#CCNNC.NC(=O)Br -> C#C.CN1CN1.N=C(O)Br | 306 | 197
C#CCNNC.NC(=O)Br -> CN[NH+]1C[C-]1CNC(=O)Br | 326 | 85
BN[C@@H](C)[C@@H](N)[C@](C)(N)S -> BN[C@@H](C)[C@@H](N)[C@](C)([NH3+])[S-] | 119 | 62
BN[C@@H](C)[C@@H](N)[C@](C)(N)S -> BN[C@@H](C)[C@@H](N)C(N)=S.C | 323 | -14